Easiest reactions found, calculated (gas phase, electronic energies; products apart; ±0.03 eV)

**CCCOS(=O)(=O)OC**
* C=CC.COS(=O)(=O)O, barrier 1.93 eV   reaction energy 0.73 eV  (loss of propene)
* CCCC[OH+]S(=O)(=O)[O-], barrier 3.56 eV   reaction energy 0.25 eV
* COS1(=O)(O)CCCO1, barrier 4.37 eV   reaction energy 2.11 eV
* COS(=O)(=O)CCCO, barrier 4.78 eV   reaction energy 0.14 eV